Calculated relative energies of isomers, kcal/mol (gas phase, no zero-point energy; best shapes found; ±0.5 kcal/mol)

C/C(CO[SiH3])=N/O  0.0
OCC1C[SiH2]N1O  19.2
OC/C(C[SiH3])=N\O  21.9
OC/C(=C/[SiH3])NO  32.6
O=NC(CO)C[SiH3]  40.2

---

CB1CCC(C#N)O1  0.0
CB(C#N)CCC=O  31.7
CB1CCC=C1N=O  83.3
CB1CCC2ON=C12  97.4